[R]C#N with diazomethane ([3+2] cycloaddition): calculated barriers against R (electronic energies, gas phase; relative to separate molecules; lowest routes found; ±0.6 kcal/mol)

R = methylsulfinyl: C=[N+]=[N-].CS(=O)C#N → CS(=O)C1=NN=NC1

| R | barrier (kcal/mol) | reaction energy (kcal/mol) |
|---|---|---|
| methylsulfinyl | 5.8 | -19.6 |
| carbamoyl | 8.4 | -20.9 |
| H | 17.5 | -13.7 |
| chloromethyl | 17.8 | -16.0 |
| trimethylsilyl | 20.8 | -4.0 |